Calculated barriers for different R in [R]c1ccccn1 with phosphaethene ([4+2] cycloaddition) (gas phase, electronic energies; relative to separate molecules; lowest routes found; ±0.8 kcal/mol)

R = trifluoromethoxy: C=P.FC(F)(F)Oc1ccccn1 → FC(F)(F)O[C@]12C=C[C@H](C=N1)CP2

R,barrier relative to R = H / kcal/mol,reaction energy / kcal/mol
hydroxymethyl,-0.3,-11.9
acetyl,-1.3,-10.2
acetoxy,+1.9,-9.0
amino,+4.4,-3.8
H,0.0,-11.8
trifluoromethoxy,+2.9,-7.2
trimethylsilyl,-1.7,-12.7
allyl,+0.3,-11.1
oxiranyl,+0.7,-9.2
ethynyl,+1.3,-8.9
trifluoromethyl,-0.6,-13.4
cyclopropyl,+1.9,-9.5
(R = H: 16.3 kcal/mol)